Computed reactions, easiest found (electronic energies, gas phase; reactants and products apart; closed-shell steps only; from a machine-learned potential)

Reactions of OC1=CC/1=N/P.S/C=C\CS

| product | barrier (kJ/mol) | reaction energy (kJ/mol) |
|---|---|---|
| OC1=C(NP)C1SC/C=C\S | 49 ± 3 | -70 ± 3 |
| O[C@@H]1/C(=N\P)[C@H]1[C@H](C=S)CS | 102 ± 3 | -100 ± 3 |
| O=C1/C(=N\P)[C@@H]1[C@@H](S)CCS | 139 ± 3 | -96 ± 3 |

Reactions of C=C(P)CO.C=CCC(O)S

| product | barrier (kJ/mol) | reaction energy (kJ/mol) |
|---|---|---|
| OCC(=P)CCCCC(O)S | 130 ± 3 | -100 ± 3 |
| C[C@@](P)(CO)C/C=C\[C@H](O)S | 154 ± 3 | -89 ± 3 |

Reactions of C/C(F)=C(\OCO)C(O)[SiH3]

| product | barrier (kJ/mol) | reaction energy (kJ/mol) |
|---|---|---|
| C=O.C[C@@H](F)C(=O)[C@H](O)[SiH3] | 139 ± 3 | -8 ± 3 |
| C/C(F)=C(\O)C(O)[SiH3].C=O | 198 ± 3 | +48 ± 3 |

Reactions of C=C(O)CC(N)CO

| product | barrier (kJ/mol) | reaction energy (kJ/mol) |
|---|---|---|
| C[C@@]1(O)C[C@H](N)CO1 | 216 ± 2 | -63 ± 2 |
| C[C@@]1(O)C[C@@H](N)CO1 | 218 ± 2 | -60 ± 2 |
| CC(=O)CC(N)CO | 252 ± 2 | -53 ± 2 |
| C[C@@]1(O)C[C@H](CO)N1 | 310 ± 2 | +17 ± 2 |
| N[C@@H]1COC[C@H](O)C1 | 356 ± 2 | -30 ± 2 |
| C#CCC(N)CO.O | 358 ± 2 | +132 ± 2 |

Reactions of C=C(Cl)C=O.CC(=O)CNN

| product | barrier (kJ/mol) | reaction energy (kJ/mol) |
|---|---|---|
| CC(=O)CNNC/C(Cl)=C\O | 74 ± 3 | -45 ± 3 |
| C=C(CNN)OC(O)C(=C)Cl | 147 ± 3 | +27 ± 3 |

Reactions of CSC(S)C(=O)NO

| product | barrier (kJ/mol) | reaction energy (kJ/mol) |
|---|---|---|
| CSC([S-])C(=O)[NH2+]O | 129 ± 2 | +122 ± 2 |
| CS/C(S)=C(\O)NO | 263 ± 2 | +62 ± 2 |

Reactions of CCCC(C)OCNO

| product | barrier (kJ/mol) | reaction energy (kJ/mol) |
|---|---|---|
| C=NO.CCCC(C)O | 233 ± 3 | +30 ± 3 |
| CCCC(C)OC=N.O | 261 ± 3 | -153 ± 3 |
| C=CCCC.OCNO | 290 ± 3 | +70 ± 3 |
| CCCCC.O=CNO | 387 ± 9 | -17 ± 3 |

Reactions of C=C(N)/N=C(/C)N

| product | barrier (kJ/mol) | reaction energy (kJ/mol) |
|---|---|---|
| CC(=N)/N=C(\C)N | 90 ± 2 | -23 ± 2 |

Reactions of CC[Si@@]1(C)O[C@H]1S

| product | barrier (kJ/mol) | reaction energy (kJ/mol) |
|---|---|---|
| CC[Si](C)(O)C=S | 148 ± 2 | -120 ± 2 |
| CC[SiH](C)OC=S | 206 ± 9 | -97 ± 2 |

Reactions of FC1CCCCCC1

| product | barrier (kJ/mol) | reaction energy (kJ/mol) |
|---|---|---|
| C1=CCCCCC1.F | 237 ± 2 | +55 ± 2 |
| FCC1CCCCC1 | 353 ± 2 | -15 ± 2 |
| C=CCCCCCF | 425 ± 2 | +79 ± 2 |

Reactions of CC(=C=O)C(C)(C)C(C)F

| product | barrier (kJ/mol) | reaction energy (kJ/mol) |
|---|---|---|
| CC1(C)[C@](C)(C=O)[C@]1(C)F | 234 ± 3 | +25 ± 3 |
| C=CC(C)(C)C(C)=C=O.F | 249 ± 3 | +69 ± 3 |
| C[C@@H](F)[C@@]1(C)C[C@@]1(C)C=O | 254 ± 9 | +36 ± 3 |
| C[C@@H]1C(=O)C[C@@H](F)C1(C)C | 258 ± 3 | -98 ± 3 |
| C=C(C)C(C)F.CC#CO | 293 ± 3 | +223 ± 3 |
| CC1=C(O)CC(F)C1(C)C | 305 ± 3 | -52 ± 3 |

Reactions of CN(C)OC(O)C(=O)Br

| product | barrier (kJ/mol) | reaction energy (kJ/mol) |
|---|---|---|
| CNC.O=C(O)C(=O)Br | 207 ± 3 | -124 ± 3 |
| CN(C)O.O=CC(=O)Br | 211 ± 3 | +82 ± 3 |
| C=NC.O=C(Br)C(O)O | 230 ± 3 | -63 ± 3 |